Computed reactions, easiest found (electronic energies, gas phase; products apart; closed-shell steps only)

reaction, reaction energy, barrier (kcal/mol)
O=C1[C@H]2C=C(O)C[C@@H]1OCC2 >> O=C1C[C@H]2CCO[C@@H](C1)C2=O  -8 ± 1  62 ± 1
O=C1[C@H]2C=C(O)C[C@@H]1OCC2 >> C=CO[C@H]1C[C@H](O)C=CC1=O  19 ± 1  64 ± 1
O=C1[C@H]2C=C(O)C[C@@H]1OCC2 >> O=CC1/C=C(O)\C=C/OCC1  20 ± 1  82 ± 1
O=C1[C@H]2C=C(O)C[C@@H]1OCC2 >> C[C@@H]1OCC[C@H](C=C=O)C1=O  11 ± 1  94 ± 1
O=C1[C@H]2C=C(O)C[C@@H]1OCC2 >> O=C[C@@]12C=C(O)C[C@@H]1OCC2  3 ± 1  101 ± 1
CC(=C=N)NCS >> C/C(C=N)=[NH+]\C[S-]  6 ± 1  33 ± 1
CC(=C=N)NCS >> CC(=C\[NH-])/[NH+]=C/S  8 ± 1  34 ± 1
CC(=C=N)NCS >> CC(=C=N)[NH2+]C[S-]  26 ± 1  35 ± 1
CC(=C=N)NCS >> CC1(NCS)C=N1  14 ± 1  65 ± 1
CC/C(=C\O)SCCl >> CCC(C=O)SCCl  -7 ± 1  63 ± 1
CC/C(=C\O)SCCl >> C.C=C(C=O)SCCl  15 ± 1  69 ± 1
CC/C(=C\O)SCCl >> CC/C=C\O.S=CCl  23 ± 1  73 ± 2
C#CC(=C=CS)C(C)O >> C=C1C(C=S)=C1C(C)O  4 ± 1  32 ± 1
C#CC(=C=CS)C(C)O >> C#CC#CCS.CC=O  14 ± 1  44 ± 1
C#CC(=C=CS)C(C)O >> C#C/C(=C\C=S)C(C)O  -19 ± 1  46 ± 1
C#CC(=C=CS)C(C)O >> C=C=C=C=CS.CC=O  17 ± 1  48 ± 1
C/C=C/N1CC=C1ON >> C=C/C(=N/C=C/C)ON  -22 ± 1  26 ± 1
C/C=C/N1CC=C1ON >> C=C/C(=N\C=C\C)ON  -26 ± 1  43 ± 1
C/C=C/N1CC=C1ON >> CC[C@H]1N2C=C[C@@]12ON  23 ± 1  70 ± 1
CCC(C)(C)C(=S)/N=C\O >> CCC(C)(C)/C(S)=N/C=O  1 ± 1  5 ± 1
CCC(C)(C)C(=S)/N=C\O >> O.[C-]#[N+]C(=S)C(C)(C)CC  33 ± 1  82 ± 1